Calculated relative energies of isomers, eV (electronic energies, gas phase; best shapes found; from a machine-learned potential, ±0.02 eV)

| isomer | energy |
|---|---|
| OC1=C(F)CSC1 | 0.00 |
| C/C(F)=C(/O)C=S | 0.12 |
| C=C(F)C(=O)CS | 0.13 |
| C=C(F)C1(O)CS1 | 0.54 |
| C=C(F)/C(O)=C\S | 0.61 |
| C=[S+][C-](O)C(=C)F | 1.99 |

| isomer | energy |
|---|---|
| C=C=NC(=C)C(=O)CCS | 0.00 |
| C=C1N=C2CO[C@H]2C[C@@H]1S | 0.07 |
| C=C=N[C@H]1CO[C@@]12CCS2 | 0.84 |
| C=C=NC1=C(CCS)OC1 | 1.13 |
| C=C=NC(=C=CCS)CO | 1.28 |